Calculated reactions (electronic energies, gas phase; from a machine-learned potential, ±0.8 kcal/mol)

**CC(C)(C)[OH+]/C=C/OC(F)(F)F**
→ CC(C)(C)OC/C=[O+]/C(F)(F)F: activation energy 48.6 kcal/mol  ([1,2] hydrogen shift)